Calculated reactions, lowest barriers found (gas phase, no zero-point energy; reactants and products apart; closed-shell steps only; from a machine-learned potential)

product, barrier, reaction energy (kJ/mol)

Start: CC1(C)CC(O)O1
CC(C)(O)CC=O	171 ± 1	-45 ± 1
C=C(C)C.O=CO	202 ± 1	-15 ± 1
C=CO.CC(C)=O	238 ± 1	+41 ± 1
CC1(C)C=CO1.O	298 ± 1	+109 ± 1
Start: O=CNC(Cl)Cl
Cl.O=C/N=C\Cl	170 ± 2	+85 ± 2
N=CCl.O=CCl	176 ± 2	+90 ± 2
O/C=N/C(Cl)Cl	199 ± 2	+45 ± 2
N=COC(Cl)Cl	326 ± 2	+70 ± 2
NC(Cl)Cl.[C-]#[O+]	336 ± 2	+39 ± 2
O=C=NC(Cl)Cl.[H][H]	363 ± 2	+117 ± 2
Start: CC#CCC(CO)C(F)F
C/C=C1\CC(C(F)F)CO1	264 ± 3	-95 ± 3
C=C=CC.O/C=C/C(F)F	270 ± 3	+102 ± 3
C=C(CC#CC)C(F)F.O	289 ± 3	+58 ± 3
CC1=CCC(C(F)F)CO1	333 ± 3	-118 ± 3
C=O.CC#CCCC(F)F	410 ± 3	+80 ± 3
Start: NCCC(=O)Cl.O=C=CC=S
NCCC(Cl)OC(=O)C=C=S	127 ± 3	-48 ± 3
NC/C=C(/Cl)O/C(O)=C/C=S	162 ± 3	+4 ± 3
NC/C=C(/Cl)OC(=O)CC=S	190 ± 3	-13 ± 3
Start: C=C1NPC1(C)S
C[C@@]12NP[C@]1(C)S2	131 ± 2	-19 ± 2
C=C(N[PH-])C(C)=[SH+]	156 ± 9	+126 ± 9
CC1=[NH+][P-]C1(C)S	236 ± 2	+54 ± 2
CC1(S)[PH]2=NC21C	324 ± 2	-17 ± 2
Start: C=CS[C@@H](CO)[Si@@](N)(F)CC
CC=S.CC[Si](N)(F)/C=C/O	190 ± 3	+53 ± 3
CC[Si@](N)(F)[C@@H]1CO[C@H](C)S1	237 ± 3	-58 ± 3
CC[Si@](N)(F)[C@@H]1CO[C@@H](C)S1	239 ± 3	-61 ± 3
C=CSC[C@@H](O)[Si@@](N)(F)CC	294 ± 3	+10 ± 3
CC[Si@](N)(F)[C@@H]1COCCS1	302 ± 3	-51 ± 3
C[C@H]1CCS[C@@H](CO)[Si@@]1(N)F	405 ± 3	-74 ± 3
Start: CCCC1=C=C(F)CCC1N
CCCC1=[C-][C@@]2(F)CC[C@@H]1[NH2+]2	90 ± 3	+85 ± 3
CCCC#CC(F)CCC=N	203 ± 3	-39 ± 3
CCCC#C[C@@]1(F)CC[C@@H]1N	210 ± 9	-20 ± 3
CCCC=C=C(F)C/C=C\N	246 ± 4	-23 ± 3
CCCC1=C(N)CCC#C1.F	319 ± 3	+97 ± 3
CCCC1=C=C=CCC1N.F	348 ± 3	+162 ± 3
Start: CSC(C)C.N#CSCN
CSC(C)(C)C(=N)SCN	364 ± 3	-51 ± 3
Start: CC(=O)CC(CO)CCN
C[C@@]1(O)C[C@H](CCN)CO1	160 ± 3	-20 ± 3
C=C(C)O.NCC/C=C\O	273 ± 3	+108 ± 3
C=C(CCN)CC(C)=O.O	298 ± 3	+51 ± 3
C.NCCC1COC(=O)C1	303 ± 3	-26 ± 3
C=C(CO)CC(C)=O.CN	354 ± 9	+98 ± 3
C=O.CC(=O)CCCCN	417 ± 3	+84 ± 3
Start: COC(=O)C(C)CO
C/C=C(\O)OC.C=O	208 ± 1	+211 ± 1
C/C=C(/O)OC.C=O	209 ± 1	+209 ± 1
CO[C@@]1(O)OC[C@@H]1C	236 ± 1	+105 ± 1
CC1COC1=O.CO	251 ± 1	+112 ± 1
CO/C(O)=C(\C)CO	335 ± 1	+115 ± 1
CC(=C=O)CO.CO	340 ± 1	+184 ± 1
CO[C@@]1(O)[C@H](C)[C@H]1O	394 ± 1	+164 ± 1
C=O.CCC(=O)OC	395 ± 2	+88 ± 1
C=O.CC([C]O)CO	446 ± 1	+379 ± 1
CCC(O)C(=O)OC	454 ± 1	-2 ± 1
Start: OCC(CS)c1ccncc1
C=O.SC/C=C1\C=CN=CC1	255 ± 3	+204 ± 3
C=S.OC/C=C1\C=CN=CC1	257 ± 3	+243 ± 3
OC[C@@H]1CS[C@]12C=CN=CC2	273 ± 9	+122 ± 3
OC[C@@H]1CS[C@@H]2C=NC=C[C@@H]12	312 ± 9	+83 ± 3
C=S.OCCc1ccncc1	350 ± 3	+112 ± 3
C=O.SCCc1ccncc1	394 ± 3	+79 ± 3
SC[C@@H]1CO[C@@H]2C=NC=C[C@@H]12	397 ± 4	+128 ± 3
Start: CN(N)CCC1=C(S)CNO1
CN(N)CC[C@@]12ONC[C@@H]1S2	181 ± 3	-16 ± 3
CN1CC[C@@]2(N1)ONC[C@H]2S	190 ± 3	-56 ± 3
C=C1ONCC1=S.CN(C)N	310 ± 3	+94 ± 3